Loss of hydrogen cyanide: 8 computed examples (gas phase, electronic energies; products apart; closed-shell steps only; machine-learned potential)

(reaction energy, barrier; kcal/mol)
C=NCCB(C#CCC)CC | C#N.CCC#CB(CC)CC | 1.7 ± 0.8 | 79.3 ± 2.1
C=NC(O)C#CO | C#N.OC=C=CO | -7.6 ± 0.5 | 37.1 ± 0.5
N#CC12CCCC1=CPC2 | C#N.C1=PCC2=C1CCC2 | 20.0 ± 0.7 | 42.2 ± 0.7
CC(S)/C=N/C=N | C#N.CC(S)C=N | 10.4 ± 0.5 | 61.1 ± 0.5
CC(Cl)CC(=O)NC=N | C#N.CC(Cl)CC(=N)O | 21.1 ± 0.6 | 37.0 ± 0.7
C=NC1C(=O)C(O)=C1F | C#N.OC1=CC(F)=C1O | 57.3 ± 0.6 | 84.0 ± 0.8
C=NC1C(=O)C(O)=C1F | C#N.O=C1C=C(F)C1O | 6.5 ± 0.6 | 52.5 ± 0.6
C=NC/C(=C\F)ONC | C#N.C=C(CF)ONC | -3.1 ± 0.6 | 46.5 ± 0.6